Easiest reactions found, calculated (gas phase, no zero-point energy; products apart; closed-shell steps only; machine-learned potential, ±3 kJ/mol)

# OC1=NCCCN(O)C1
* O=C1CN(O)CCCN1, activation energy 141 kJ/mol; ΔE -44 kJ/mol
* O.OC1=NCCCN=C1, activation energy 244 kJ/mol; ΔE -90 kJ/mol
* O.OC1=NCCC=NC1, activation energy 269 kJ/mol; ΔE -95 kJ/mol
* C=CN(O)CC(O)N=C, activation energy 321 kJ/mol; ΔE 124 kJ/mol
* CCC/N=C(/O)CN=O, activation energy 449 kJ/mol; ΔE 76 kJ/mol

# CC[C@@H]1NC[C@H](C)O1
* CC/C=N/CC(C)O, activation energy 238 kJ/mol; ΔE 22 kJ/mol
* C/C=C/NCC(C)O, activation energy 251 kJ/mol; ΔE 42 kJ/mol

# C=C/C(=C\CF)C(N)=O
* C/C=C(\C=C/F)C(N)=O, activation energy 154 kJ/mol; ΔE -17 kJ/mol
* NC(=O)C1=CCC1CF, activation energy 180 kJ/mol; ΔE 20 kJ/mol
* C=C/C(=C\CF)C(=N)O, activation energy 194 kJ/mol; ΔE 48 kJ/mol
* NC(=O)C1=CCC(F)C1, activation energy 275 kJ/mol; ΔE -92 kJ/mol
* C=CC1(CCF)NC1=O, activation energy 287 kJ/mol; ΔE 132 kJ/mol
* C=CC(/C=C\F)=C(\N)O, activation energy 303 kJ/mol; ΔE 64 kJ/mol
* C=C=C(C=C)C(N)=O.F, activation energy 309 kJ/mol; ΔE 84 kJ/mol
* C=C/C=C\CF.N=C=O, activation energy 331 kJ/mol; ΔE 65 kJ/mol
* O=C1NCC/C1=C\CF, activation energy 345 kJ/mol; ΔE -57 kJ/mol